Calculated reactions (gas phase, electronic energies; from a machine-learned potential, ±0.03 eV)

C=C1CC=C(F)C1(C)C=O

| product | barrier (eV) |
|---|---|
| C=C1C=C[C@@]2(F)[C@@H](O)[C@@]12C | 2.19 |
| C=C1C=CC(F)=C1C.C=O | 2.55 |